Isomers, calculated energies in kcal/mol (gas phase, no zero-point energy; best shapes found; ±0.8 kcal/mol)

| isomer | energy |
|---|---|
| C#CN1O[C@]2(N)OCS[C@H]1O2 | 0 |
| C#CN(O)C1OC(=N)OCS1 | 11 |
| C=C=[N+]([O-])C1OC(=N)OCS1 | 16 |